[R]CC=O with cyanide (addition): computed barriers for 9 substituents R (electronic energies, gas phase; relative to the pair in contact; lowest routes found)

R = dihydroxyboryl: O=CCB(O)O.[C-]#N → N#CC([O-])CB(O)O

barrier, kcal/mol
Nc1ccc(CC=O)cc1.[C-]#N → N#CC([O-])Cc1ccc(N)cc1: 9.3 ± 0.8
O=CCC(F)F.[C-]#N → N#CC([O-])CC(F)F: 3.5 ± 0.6
O=CCCCl.[C-]#N → N#CC([O-])CCCl: 4.6 ± 0.5
O=CCc1cccs1.[C-]#N → N#CC([O-])Cc1cccs1: 4.5 ± 0.7
O=CCO.[C-]#N → N#CC([O-])CO: 12.5 ± 0.4
O=CCc1ccc(F)cc1.[C-]#N → N#CC([O-])Cc1ccc(F)cc1: 9.4 ± 0.8
N#CCCC=O.[C-]#N → N#CCCC([O-])C#N: 8.0 ± 0.6
O=CCB(O)O.[C-]#N → N#CC([O-])CB(O)O: 19.8 ± 0.6
CC(C)(C)CC=O.[C-]#N → CC(C)(C)CC([O-])C#N: 7.5 ± 0.6